Calculated reaction path (gas phase, no zero-point energy; from a machine-learned potential, ±0.5 kcal/mol)

C=C[C@@H](C)C1=CC(=C)[C@H]1C → C=C=C/C(=C\C)C(C)C=C (ring opening)

Reactant (Å):
C 1.587 0.469 2.287
C 1.095 1.518 1.632
C -0.045 1.495 0.642
C 0.328 2.326 -0.590
C -0.450 0.108 0.280
C -1.456 -0.703 0.677
C -0.986 -1.827 -0.134
C -1.361 -3.082 -0.374
C 0.174 -0.955 -0.636
C 0.195 -0.697 -2.132
H 1.178 -0.524 2.157
H 2.408 0.584 2.979
H 1.534 2.496 1.798
H -0.908 1.972 1.122
H 1.223 1.926 -1.063
H 0.533 3.356 -0.302
H -0.478 2.326 -1.322
H -2.285 -0.574 1.360
H -2.238 -3.508 0.097
H -0.796 -3.709 -1.048
H 1.150 -1.307 -0.290
H 0.400 -1.624 -2.669
H 0.960 0.026 -2.407
H -0.773 -0.323 -2.465

Transition state (Å), 45 kcal/mol above it:
C 1.552 0.069 2.114
C 1.114 1.253 1.689
C 0.006 1.494 0.694
C 0.427 2.570 -0.312
C -0.443 0.246 -0.009
C -1.627 -0.461 0.204
C -1.261 -1.754 -0.077
C -1.226 -3.061 0.097
C 0.358 -0.554 -0.867
C 0.022 -0.899 -2.298
H 1.125 -0.859 1.755
H 2.351 0.006 2.839
H 1.575 2.155 2.082
H -0.853 1.877 1.257
H 1.278 2.227 -0.900
H 0.712 3.489 0.200
H -0.390 2.796 -0.996
H -2.612 -0.100 0.471
H -1.642 -3.519 0.986
H -0.762 -3.708 -0.635
H 1.434 -0.547 -0.684
H 0.302 -1.926 -2.538
H 0.588 -0.249 -2.972
H -1.038 -0.776 -2.502

Product (Å), at 7 kcal/mol:
C 1.217 -0.042 2.197
C 0.730 1.154 1.872
C 0.113 1.531 0.548
C 1.010 2.552 -0.149
C -0.249 0.326 -0.293
C -1.379 -0.456 0.248
C -1.510 -1.760 0.183
C -1.620 -3.062 0.152
C 0.389 0.015 -1.432
C 0.065 -1.115 -2.357
H 1.164 -0.878 1.512
H 1.674 -0.213 3.160
H 0.804 1.965 2.591
H -0.833 2.040 0.778
H 1.990 2.129 -0.364
H 1.159 3.414 0.499
H 0.563 2.895 -1.082
H -2.138 0.098 0.792
H -1.208 -3.671 0.945
H -2.121 -3.564 -0.665
H 1.214 0.647 -1.733
H 0.642 -2.009 -2.114
H 0.301 -0.842 -3.384
H -0.988 -1.388 -2.300

Bond lengths, start to saddle to product (Å; atoms in order): C7–C9 1.54, 2.16, 3.06